Substituent effects on [R][SiH2]Cl with water, calculated (electronic energies, gas phase; reactants and products apart; lowest routes found)

R = methyl: C[SiH2]Cl.O → C[SiH2]O.Cl

| R | barrier (kcal/mol) | reaction energy (kcal/mol) |
|---|---|---|
| 4-chlorophenyl | 20.3 ± 0.7 | 1.8 ± 0.7 |
| isopropyl | 20.7 ± 0.4 | 3.1 ± 0.4 |
| trimethylsilyl | 26.8 ± 0.5 | 4.7 ± 0.5 |
| methyl | 20.3 ± 0.3 | 2.4 ± 0.3 |
| cyclobutyl | 21.4 ± 0.5 | 3.3 ± 0.5 |
| acetamido | 18.8 ± 0.5 | -1.6 ± 0.5 |